[4+2] cycloaddition, calculated (gas phase, no zero-point energy; relative to separate molecules; machine-learned potential, ±0.8 kcal/mol)

reaction energy in kcal/mol
FC#C/C=C/S.NC1=C2CC2S1>>N[C@]12S[C@@H]3C[C@@]31[C@@H](S)C=C=C2F  -67.6
FC#C/C=C/S.NC1=C2CC2S1>>N[C@]12S[C@@H]3C[C@@]31[C@H](S)C=C=C2F  -65.8
CC#CN=S.SC1=CCSC1>>CC1=C=NS[C@]2(S)CSC[C@H]12  -41.2
C=C/C=C(/C)S.FC1=COCN1>>C[C@]1(S)C=CC[C@H]2OCN[C@]21F  -51.8
C=NC1(N)C=C1.CCCC1=NC1=N>>C=N[C@]1(N)[C@@H]2NC3=C(CCC)N3[C@@H]21  -1.5
C=CC(=C)C=C.Clc1conc1Br>>C=CC1(C=C)CN2OC1C(Cl)=C2Br  6.1